Calculated reaction path (gas phase, no zero-point energy; ±0.7 kcal/mol)

CO[C@@H]1CN1S[C@@H](C)C#N → COC/C=N/SC(C)C#N

20
reactant, positions in Å
C -2.76 1.30 -0.10
O -2.58 0.03 -0.70
C -1.35 -0.07 -1.30
C -0.67 -1.36 -1.33
N -0.21 -0.29 -0.41
S 1.22 0.55 -0.85
C 2.25 -0.02 0.52
C 1.72 0.43 1.88
C 2.39 -1.47 0.46
N 2.48 -2.62 0.41
H -2.02 1.46 0.69
H -3.76 1.31 0.33
H -2.68 2.10 -0.84
H -1.18 0.63 -2.12
H -1.13 -2.19 -0.81
H -0.03 -1.60 -2.17
H 3.22 0.43 0.32
H 1.72 1.52 1.93
H 2.34 0.04 2.68
H 0.70 0.07 2.02

20
transition state, 53.2 kcal/mol above the reactant
C -4.16 0.06 -0.45
O -2.84 -0.49 -0.30
C -1.85 0.31 -0.58
C -0.49 -0.16 -0.67
N 0.45 0.75 -0.22
S 1.92 0.55 -1.05
C 2.92 -0.23 0.27
C 3.04 0.67 1.50
C 2.33 -1.53 0.61
N 1.82 -2.53 0.88
H -4.45 0.55 0.48
H -4.82 -0.78 -0.65
H -4.19 0.76 -1.28
H -2.04 1.37 -0.75
H -0.35 -1.24 -0.54
H -0.68 -0.07 -1.82
H 3.89 -0.41 -0.19
H 3.54 1.59 1.21
H 3.60 0.17 2.28
H 2.04 0.90 1.86

20
product, -14.6 kcal/mol relative to the reactant
C -3.89 -0.59 -1.20
O -2.52 -0.86 -1.39
C -1.72 0.16 -0.85
C -0.29 -0.18 -1.16
N 0.59 0.01 -0.26
S 2.20 -0.34 -0.67
C 2.91 -0.11 0.98
C 2.73 1.30 1.52
C 2.37 -1.11 1.91
N 1.93 -1.87 2.66
H -4.14 -0.52 -0.14
H -4.45 -1.41 -1.65
H -4.18 0.35 -1.69
H -1.85 0.26 0.23
H -0.08 -0.56 -2.15
H -1.98 1.12 -1.32
H 3.97 -0.34 0.83
H 3.21 2.01 0.84
H 3.19 1.39 2.51
H 1.68 1.54 1.60

Bond lengths, start to saddle to product (Å; atoms in order): C3–N5 1.46, 2.37, 2.39; C4–H16 1.08, 1.17, 2.13; C3–H16 2.20, 1.74, 1.10